Calculated reactions, lowest barriers found (gas phase, electronic energies; products apart; closed-shell steps only; machine-learned potential)

**C=C(C)C(N)(N)C(C)(C)C**
* C=C(C)C.CC(C)=C(N)N, Ea = 227 ± 3 kJ/mol, ΔE = 55 ± 3 kJ/mol
* C=C(C)C(=N)C(C)(C)C.N, Ea = 233 ± 3 kJ/mol, ΔE = 35 ± 3 kJ/mol  (loss of ammonia)
* C=C(C)C(=N)N.CC(C)C, Ea = 367 ± 3 kJ/mol, ΔE = 12 ± 3 kJ/mol
* C#CC.CC(C)(C)[C-](N)[NH3+], Ea = 419 ± 3 kJ/mol, ΔE = 398 ± 3 kJ/mol
**CC(C)[C@@H]1SC=CC[C@]1(C)O**
* C/C(O)=C/C(C)C.C=CC=S, Ea = 262 ± 3 kJ/mol, ΔE = 164 ± 3 kJ/mol  (retro-[4+2] cycloaddition)
* CC(C)[C@@H]1S[C@H]2CC[C@]1(C)O2, Ea = 271 ± 3 kJ/mol, ΔE = -22 ± 3 kJ/mol
* CC(C)=CC(C)(O)CCC=S, Ea = 283 ± 3 kJ/mol, ΔE = 91 ± 3 kJ/mol
* CC(C)[C@@H]1SC[C@H]2C[C@]1(C)O2, Ea = 326 ± 3 kJ/mol, ΔE = 54 ± 3 kJ/mol
* C=CCS/C(=C(/C)O)C(C)C, Ea = 340 ± 3 kJ/mol, ΔE = 78 ± 3 kJ/mol
* C=CCC(C)(O)C(=S)C(C)C, Ea = 364 ± 9 kJ/mol, ΔE = 68 ± 3 kJ/mol
* CC(=O)C/C=C\SCC(C)C, Ea = 377 ± 3 kJ/mol, ΔE = 38 ± 3 kJ/mol
* C/C=C\SC(C(C)=O)C(C)C, Ea = 380 ± 3 kJ/mol, ΔE = 36 ± 3 kJ/mol